Loss of water, calculated (electronic energies, gas phase; products apart, ions in contact; closed-shell steps only; ±2 kJ/mol)

reaction energy in kJ/mol
CC(C)=C(NO)N(C)CO → C=C(C)C(=N)N(C)CO.O: -148
CC(=[NH2+])CC(=O)O → C/C(N)=C/C#[O+].O: 93
CCC(N)(O)S → CCC(=N)S.O: 39
C=C(CBr)C(C)O → C=CC(=C)CBr.O: 48
CN(O)C1(C)C=NCNC1 → C=NC1(C)C=NCNC1.O: -91
C[C@@H](O)[C@@H](O)CS → C/C(O)=C/CS.O: 37